Computed reactions, easiest found (gas phase, no zero-point energy; relative to separate molecules; ±0.8 kcal/mol)

reaction, barrier, reaction energy (kcal/mol)
C=C(Cl)C(=O)S.N[C@@]12N[C@@H]1CO2>>NC12OCC1[NH+]2C/C(Cl)=C(/[O-])S,21.2,+18.0